Isomers by computed energy, kcal/mol (gas phase, electronic energies; best shapes found; from a machine-learned potential, ±0.6 kcal/mol)

O=CC1(F)COC(=O)C1 < C=C(F)C(=O)OC(C)=O < C=C1OCC(F)C(=O)O1 < CC(=O)OCC(F)=C=O < C[C@]12OC[C@](F)(O1)C2=O < C=C(O)OCC(F)=C=O
0.0, 4.7, 20.8, 27.1, 41.3, 54.7